Calculated reactions (electronic energies, gas phase; reactants and products apart; machine-learned potential)

CC(=[CH2:1])[C:2](C)(C)[N:3]=C=[C:4]=O → CC([CH2:1][C:4](=O)C#[N:3])=[C:2](C)C ([3,3] sigmatropic shift): broken C2-N3; formed C1-C4; ΔE -46.6 ± 0.7 kcal/mol   Ea = 3.1 ± 0.7 kcal/mol

C[C:2](=[CH2:1])[C:3](C)(C)N=[C:4]=C=O → C[C:2]#[CH:1].C[C:3](C)=N[CH:4]=C=O (fragmentation): broken C1-H5, C2-C3; formed C4-H5; ΔE +9.1 ± 0.7 kcal/mol   Ea = 54.8 ± 0.7 kcal/mol

---

OC1([BH2:5])CC1.P[N:1]1[O:2][C:3]1=[C:4]=S → OC1([BH2-:5][C:4]#[S+])CC1.P[N:1]=[C:3]=[O:2] (exchange): broken N1-O2, C3-C4; formed C4-B5; ΔE -97.7 ± 0.8 kcal/mol   Ea = -0.4 ± 0.8 kcal/mol

---

CNC(=O)[C@:1]1(Br)[C@H:2]2[CH2:3][N:4]12 → CNC(=O)/[C:1](Br)=[CH:2]\[N:4]=[CH2:3] (rearrangement): broken C1-N4, C2-C3; ΔE -25.7 ± 0.6 kcal/mol   Ea = 35.5 ± 0.7 kcal/mol

CNC(=O)[C@:1]1(Br)[C@H:2]2[CH2:3][N:4]12 → CNC(=O)/[C:1](Br)=[N:4]/[CH:2]=[CH2:3] (rearrangement): broken C1-C2, C3-N4; ΔE -33.0 ± 0.6 kcal/mol   Ea = 36.1 ± 0.7 kcal/mol

CNC(=[O:1])[C@:2]1(Br)[C@H]2[CH2:3][N:4]21 → CN/C([OH:1])=[C:2](\Br)C1[CH:3]=[N:4]1 (rearrangement): broken C2-N4, C3-H5; formed O1-H5; ΔE +12.9 ± 0.6 kcal/mol   Ea = 59.5 ± 2.1 kcal/mol

C[NH:1][C:2](=O)[C@:3]1(Br)[C@H]2CN21 → Br[C@H:3]1[C@H]2CN21.C[N:1]=[C:2]=O (fragmentation): broken N1-H4, C2-C3; formed C3-H4; ΔE +18.6 ± 0.6 kcal/mol   Ea = 85.5 ± 0.7 kcal/mol